[1,5] hydrogen shift: 10 computed examples (electronic energies, gas phase; closed-shell steps only; from a machine-learned potential)

reaction energy in kcal/mol
CC(=O)OC/C=N\[OH2+]>>CC(=O)[OH+]C/C=N\O  -0.9 ± 0.6
C/C(=N/[OH2+])c1cccs1>>C/C(=N/O)c1ccc[sH+]1  3.3 ± 0.6
CC1=C(C)C(C=O)=C([SiH3])C1>>CC1=CC([SiH3])C(C=O)=C1C  -4.6 ± 0.7
B/C(C#CCl)=C(/O)F>>BC(=C=CCl)C(=O)F  -15.5 ± 0.6
CNC(N)=C=C=C(Cl)C=O>>C=[NH+]C(N)=C=C/C(Cl)=C\[O-]  34.7 ± 0.7
CCCPC#CCN>>CCCP=C=[C-]C[NH3+]  46.2 ± 0.6
CC=C=C/C=C(\C)O>>CC#C/C=C\C(C)O  3.3 ± 0.3
C=C(C)C(=O)N(C)CCBr>>C=[N+](CCBr)C([O-])=C(C)C  40.3 ± 0.7
C/C=C(/C)C(=S)CC=O>>C=C/C(C)=C(/S)CC=O  0.6 ± 0.6
Cc1csc(N)c1>>CC1=CC(=N)SC1  3.4 ± 0.5